Calculated reaction path (gas phase, no zero-point energy; machine-learned potential, ±3 kJ/mol)

C=C(O)ON(C=O)CC → C/C=N/C=O.CC(=O)O (loss of acetic acid)

Start (Å)
C 0.39 2.67 -0.60
C 1.02 1.53 -0.35
O 2.22 1.18 -0.83
O 0.46 0.62 0.54
N 0.22 -0.62 -0.07
C 1.21 -1.53 -0.01
O 2.37 -1.30 0.28
C -1.19 -0.91 -0.24
C -1.94 -0.96 1.08
H -0.59 2.84 -0.20
H 0.88 3.44 -1.18
H 2.53 0.39 -0.34
H 0.85 -2.53 -0.31
H -1.61 -0.15 -0.90
H -1.24 -1.86 -0.77
H -1.86 -0.01 1.60
H -2.99 -1.17 0.90
H -1.54 -1.74 1.72

Saddle point (Å), 106 kJ/mol above the start
C -0.06 2.09 -0.64
C 1.06 1.41 -0.15
O 2.07 1.18 -0.99
O 1.05 0.92 1.00
N 0.31 -0.96 0.71
C 1.35 -1.70 0.19
O 2.49 -1.35 -0.00
C -0.85 -0.74 -0.05
C -2.10 -0.61 0.79
H -0.83 2.36 0.06
H -0.07 2.50 -1.64
H 2.59 0.46 -0.59
H 1.04 -2.75 0.05
H -0.70 0.26 -0.60
H -0.94 -1.45 -0.87
H -1.94 0.14 1.56
H -2.95 -0.31 0.18
H -2.34 -1.55 1.28

Product (Å), -220 kJ/mol from the start
C -0.30 2.77 -1.80
C 0.09 1.53 -1.05
O 1.25 1.03 -1.46
O -0.59 1.03 -0.18
N 0.71 -1.87 1.39
C 1.66 -2.17 0.44
O 2.04 -1.41 -0.43
C -0.47 -1.55 1.03
C -1.50 -1.11 2.01
H -0.75 3.49 -1.12
H 0.56 3.21 -2.30
H 1.44 0.19 -0.99
H 2.14 -3.15 0.59
H -1.04 2.50 -2.54
H -0.76 -1.59 -0.01
H -1.13 -1.21 3.03
H -1.74 -0.07 1.80
H -2.41 -1.69 1.88

Bond lengths, start to saddle to product (Å; atoms in order): O4–N5 1.40, 2.04, 3.55; C8–H14 1.09, 1.15, 5.43; C1–H14 3.47, 1.94, 1.09